Isomers by computed energy, kcal/mol (electronic energies, gas phase; best shapes found; ±0.6 kcal/mol)

| isomer | energy |
|---|---|
| NCC1=CC(O)NC1 | 0 |
| NCC(=CC=O)CN | 6 |
| NCC(=C=CO)CN | 30 |

| isomer | energy |
|---|---|
| C=C=C1C=CSN1 | 0 |
| C=C1N=C1/C=C\S | 13 |
| C=C1N/C1=C\C=S | 17 |
| C1=CC2=C(CS1)N2 | 35 |

| isomer | energy |
|---|---|
| N=C(F)CC(=O)O | 0 |
| N=C(F)[C@@H]1O[C@@H]1O | 39 |
| OC1(F)C=CON1 | 57 |
| [O-]/[NH+]=C(F)\C=C/O | 65 |
| OC1C=C(F)NO1 | 67 |
| [O-]/[NH+]=C(F)/C=C/O | 77 |
| N=C(F)/C=C\OO | 92 |

| isomer | energy |
|---|---|
| C/C(=N/O)C1=[S+]C=CC1 | 0 |
| C/C(=N/[OH2+])c1cccs1 | 8 |
| C/C(=N/O)c1ccc[sH+]1 | 11 |

| isomer | energy |
|---|---|
| C/N=C(\C(=O)O)C(C)Cl | 0 |
| CC(=O)/C(=N/O)C(C)Cl | 34 |
| C[C@@H](Cl)[C@@H]1C(=O)ON1C | 38 |
| C/C=C(\C(=O)Cl)N(C)O | 48 |
| CC(Cl)C(=C=O)N(C)O | 61 |

| isomer | energy |
|---|---|
| NBO/N=C\C1CN1 | 0 |
| NB/C(=C/CN)N=O | 25 |
| NB[C@@H](N=O)[C@@H]1CN1 | 41 |
| [CH2-]/[NH+]=C/C(BN)N=O | 61 |
| NB/C(=N/[O-])C1C[NH2+]1 | 63 |